Loss of methylamine, calculated barrier and reaction energy (electronic energies, gas phase; products apart; closed-shell steps only; machine-learned potential, ±0.6 kcal/mol)

(barrier, reaction energy; kcal/mol)
- CCCC(N)(CF)NC → CCCC(=N)CF.CN: 52.9, +15.0
- C=C(C)C(=C)[SiH](N)CONC → C=C(C)C(=C)[SiH](N)C=O.CN: 63.7, -19.0
- C/N=C(/OC)C(C)CN → C=N/C(=C/C)OC.CN: 70.7, +35.7
- CCCC(N)(CF)NC → CC/C=C(/N)CF.CN: 73.4, +18.9
- CC(C)=C(Br)C(O)([SiH3])CN → CC(C)=C(Br)C(=O)[SiH3].CN: 92.9, +14.4
- NCC1CCC(=O)N1 → CN.O=C1CCC=N1: 110.9, +31.7